Calculated barriers for different R in [R]C1CCN=N1 (loss of nitrogen) (electronic energies, gas phase; products apart; lowest routes found)

R = vinyl: C=CC1CCN=N1 → C=CC1CC1.N#N

barrier, reaction energy (kJ/mol)
R = phenyl, 160 ± 3, -120 ± 3
R = mercapto, 162 ± 2, -117 ± 2
R = carbamoyl, 163 ± 2, -122 ± 2
R = vinyl, 151 ± 9, -122 ± 2
R = isopropenyl, 154 ± 9, -118 ± 2